Computed barriers and reaction energies (gas phase, electronic energies; products apart; closed-shell steps only; ±0.7 kcal/mol)

C[CH:1]1[NH:2]C(=C=O)C(=O)C[S:3]1>>C/[CH:1]=[N:2]/C(=C=O)C(=O)C[SH:3]
broken C1-S3, N2-H4; formed S3-H4
barrier 49.6 kcal/mol, reaction energy +9.9 kcal/mol

O=C1CS[CH:2]([CH3:1])[NH:3]C1=[C:4]=O>>O=C(CS[CH:2]=[CH2:1])C(=[NH:3])[CH:4]=O
broken C1-H5, C2-N3; formed C4-H5
barrier 63.3 kcal/mol, reaction energy +14.8 kcal/mol

CC1SCC(=O)[C:2](=[C:3]=O)[NH:1]1>>C[C@H]1SCC(=O)[C@@H:2]2[N:1]1[C:3]2=O
broken N1-H4; formed N1-C3, C2-H4
barrier 66.4 kcal/mol, reaction energy +11.6 kcal/mol

O=[C:2]=C1NC([CH3:1])SCC1=[O:3]>>O=[C:2]1C2=C([OH:3])CSC(N2)[CH2:1]1
broken C1-H4; formed C1-C2, O3-H4
barrier 79.2 kcal/mol, reaction energy +7.5 kcal/mol

C[CH:1]1[NH:2]C(=C=O)[C:3](=O)[CH2:4][S:5]1>>C/[CH:1]=[N:2]\C(=C=O)[C:3](=O)[S:5][CH3:4]
broken C1-S5, N2-H6, C3-C4; formed C3-S5, C4-H6
barrier 81.9 kcal/mol, reaction energy +7.5 kcal/mol

O=C1C[S:3]C([CH3:1])NC1=[C:2]=O>>O=[C:2]1C2=C([O-])C[SH+:3]C(N2)[CH2:1]1
broken C1-H4; formed C1-C2, S3-H4
barrier 91.8 kcal/mol, reaction energy +52.6 kcal/mol


CC1CSO[BH-:3]1[NH+:2](C(S)CO)[CH3:1]>>C[C@H]1CSO[B:3]1[NH:2][C@@H](S)CO.[CH4:1]
broken C1-N2, B3-H4; formed C1-H4
barrier 80.8 kcal/mol, reaction energy -27.2 kcal/mol